Calculated reactions, lowest barriers found (gas phase, electronic energies; relative to separate molecules; products apart, ions in contact; closed-shell steps only; from a machine-learned potential)

C#CC(C)(C=N)[SiH2]C

| product | reaction energy (kcal/mol) | barrier (kcal/mol) | kind |
|---|---|---|---|
| C#N.C=C=C(C)[SiH2]C | +5.3 ± 0.6 | 41.1 ± 0.6 | loss of hydrogen cyanide |
| C=C=C(C)C=N.C=[SiH2] | +46.7 ± 0.6 | 58.0 ± 0.6 |  |
| C=C1N=CC1(C)[SiH2]C | -4.6 ± 0.6 | 90.2 ± 0.7 |  |


NBC1=NCNCC1

| product | reaction energy (kcal/mol) | barrier (kcal/mol) | kind |
|---|---|---|---|
| C=N.C=NC(=C)BN | +37.6 ± 0.6 | 56.5 ± 0.6 | retro-[4+2] cycloaddition |
| C=N/C(BN)=C\CN | +18.1 ± 0.6 | 64.7 ± 0.6 |  |
| NBN1C=CCNC1 | -19.2 ± 0.6 | 75.0 ± 2.1 |  |
| N/B=C1/CCNCN1 | +33.6 ± 0.6 | 80.5 ± 0.6 | [1,3] hydrogen shift |


C=C1CO[SiH2]SN1CC

| product | reaction energy (kcal/mol) | barrier (kcal/mol) | kind |
|---|---|---|---|
| C=C1CO[SiH](S)N1CC | -41.9 ± 0.7 | 39.1 ± 2.1 |  |
| C=C.CC1=NS[SiH2]OC1 | +14.9 ± 0.6 | 51.7 ± 0.7 | loss of ethylene |
| C=C1CO[SiH-]S[NH+]1CC | +47.1 ± 0.6 | 54.1 ± 0.7 | hydrogen shift |
| C=C.C=C1CO[SiH2]SN1 | +23.4 ± 0.6 | 79.0 ± 0.6 | loss of ethylene |


C/N=C(/OC)C(=O)CCF

| product | reaction energy (kcal/mol) | barrier (kcal/mol) | kind |
|---|---|---|---|
| C=N/C(OC)=C(\O)CCF | +12.8 ± 0.7 | 43.7 ± 0.7 | [1,5] hydrogen shift |
| C=N[C@]1(OC)O[C@H]1CCF | +25.6 ± 0.7 | 66.2 ± 0.7 |  |
| C=NC(=C=O)OC.CCF | +44.9 ± 0.7 | 92.9 ± 0.7 |  |


OC=C=C(F)BC1=NC1

| product | reaction energy (kcal/mol) | barrier (kcal/mol) | kind |
|---|---|---|---|
| F.O=CC#CBC1=NC1 | -0.2 ± 0.6 | 37.6 ± 0.7 | loss of hydrogen fluoride |
| O=C/C=C(/F)BC1=NC1 | -23.1 ± 0.6 | 44.9 ± 0.7 | [1,3] hydrogen shift |
| N#CCBC(F)=C=CO | -40.4 ± 0.6 | 45.2 ± 2.1 |  |
| O/C=C\C(F)=[BH-]\C1=[N+]=C1 | -3.0 ± 0.6 | 62.3 ± 0.7 | [1,5] hydrogen shift |


CC[C@]1(C)C[C@@H]1OC

| product | reaction energy (kcal/mol) | barrier (kcal/mol) | kind |
|---|---|---|---|
| C=C(OC)C(C)CC | -11.9 ± 0.3 | 69.7 ± 2.0 |  |
| CCC(C)/C=C/OC | -7.5 ± 0.3 | 69.7 ± 2.0 |  |
| CC/C(C)=C(/C)OC | -8.9 ± 0.3 | 70.4 ± 0.3 |  |
| C/C=C(\C)C(C)OC | -10.0 ± 0.3 | 72.4 ± 0.3 |  |
| C/C=C(/C)C(C)OC | -9.1 ± 0.3 | 75.9 ± 0.3 |  |
| C=C(CC)C(C)OC | -8.4 ± 0.3 | 76.2 ± 2.0 |  |


C#C[C@H]1CC=C[C@H](O)O1

| product | reaction energy (kcal/mol) | barrier (kcal/mol) | kind |
|---|---|---|---|
| C=C=CC/C=C\C(=O)O | -19.0 ± 0.4 | 44.9 ± 0.4 |  |
| C#C/C=C/C=C\C(O)O | +5.1 ± 0.4 | 72.3 ± 0.4 |  |
| C#CC(=O)CC/C=C/O | +3.2 ± 0.4 | 72.7 ± 0.4 |  |
| C#C[C@H]1CC[C@@H]2O[C@@H]2O1 | +12.7 ± 0.4 | 75.8 ± 0.4 |  |
| C#CC(CC=C)OC=O | -0.9 ± 0.4 | 81.2 ± 0.4 |  |


CNC(N=C=NSC)OC

| product | reaction energy (kcal/mol) | barrier (kcal/mol) | kind |
|---|---|---|---|
| C=O.CN/C=N/C=N/SC | +2.0 ± 0.7 | 40.2 ± 0.7 | loss of formaldehyde |
| C=O.CN/C=N/C=N\SC | -0.3 ± 0.7 | 41.6 ± 0.7 | loss of formaldehyde |


CC(=N)C(C)C.NC1OC=CO1

| product | reaction energy (kcal/mol) | barrier (kcal/mol) | kind |
|---|---|---|---|
| CC(C)[C@H]1C[C@H]2O[C@H](N)O[C@H]2N1 | -35.3 ± 0.8 | 77.3 ± 0.8 |  |


C=CC(=N)SF.O=C=NC(S)S

| product | reaction energy (kcal/mol) | barrier (kcal/mol) | kind |
|---|---|---|---|
| O=C1NC(SF)=CCN1C(S)S | -39.1 ± 0.8 | 33.4 ± 0.8 | [4+2] cycloaddition |
| CC(C(=N)SF)C(=O)N=C(S)S | -27.4 ± 0.8 | 34.9 ± 0.8 | addition |
| C[C@H](S[C@@H](S)N=C=O)C(=N)SF | -25.3 ± 0.8 | 43.6 ± 0.9 | addition |


C=C(C)/C=N\Cl.O/C=C(\O)S

| product | reaction energy (kcal/mol) | barrier (kcal/mol) | kind |
|---|---|---|---|
| C=C(C)[C@H](NCl)[C@@H](O)C(O)=S | -26.4 ± 0.8 | 15.0 ± 0.8 | addition |
| C=C(C)[C@H](NCl)[C@@](O)(S)C=O | -21.5 ± 0.8 | 15.5 ± 0.8 | addition |
| CC(C)(/C=N\Cl)C(O)C(O)=S | -34.9 ± 0.8 | 16.3 ± 0.8 | addition |
| C=C(C)CN(Cl)C(O)C(O)=S | -22.3 ± 0.8 | 27.5 ± 0.8 | addition |
| C=C(C)C=N.O=CC(O)=[SH+].[Cl-] | +16.3 ± 2.1 | 28.3 ± 2.1 | loss of chloride |
| CC(C)(/C=N\Cl)C(O)C(=O)S | -36.8 ± 0.8 | 28.3 ± 0.8 | addition |


C=C(CCCO)/C(C)=C/C

| product | reaction energy (kcal/mol) | barrier (kcal/mol) | kind |
|---|---|---|---|
| C=C1CCCO[C@H](C)[C@H]1C | -7.1 ± 0.4 | 68.0 ± 0.4 |  |
| C/C=C(\C)C1CCCOC1 | -6.6 ± 0.4 | 73.5 ± 0.5 |  |
| C=C(CC)/C(C)=C/C.C=O | +19.1 ± 0.4 | 93.5 ± 0.4 | loss of formaldehyde |